Calculated reaction energies (gas phase, electronic energies; products apart; from a machine-learned potential, ±0.5 kcal/mol)

reactant: C=CC([SiH3])PCC
product: C/C=C/[SiH3].CC=P
reaction energy: +24.5 kcal/mol

reactant: C=CC([SiH3])PCC
product: CCP[C@@H]1[SiH2][C@@H]1C
reaction energy: +8.7 kcal/mol

reactant: C=CC([SiH3])PCC
product: CCP1[C@H](C)[C@@H]1[SiH3]
reaction energy: -5.7 kcal/mol

reactant: C=CC([SiH3])PCC
product: C=C/C=P/CC.[SiH4]
reaction energy: +27.3 kcal/mol

reactant: C=CC([SiH3])PCC
product: C=CC1[SiH2]CCP1.[H][H]
reaction energy: +11.1 kcal/mol

reactant: C=CC([SiH3])PCC
product: C.C=CC([SiH3])P=C
reaction energy: +20.9 kcal/mol

reactant: C=CC([SiH3])PCC
product: C[C@@H]1CCP[C@H]1[SiH3]
reaction energy: -19.6 kcal/mol

---

reactant: C=C(BS)C(C)=O
product: C=C=C(C)OBS
reaction energy: +3.7 kcal/mol

reactant: C=C(BS)C(C)=O
product: C=C1BSC1(C)O
reaction energy: +11.2 kcal/mol

reactant: C=C(BS)C(C)=O
product: CC(=O)C1CB1S
reaction energy: +10.4 kcal/mol

reactant: C=C(BS)C(C)=O
product: C=C1B(S)OC1C
reaction energy: -15.5 kcal/mol

---

reactant: COC1CCC(N)=C1Br
product: C=O.NC1CCC=C1Br
reaction energy: +19.1 kcal/mol

---

reactant: CCC(CCN)C(O)=S
product: CCC(CCN)C(=O)S
reaction energy: -3.6 kcal/mol

reactant: CCC(CCN)C(O)=S
product: CC/C(CCN)=C(/O)S
reaction energy: +13.4 kcal/mol

reactant: CCC(CCN)C(O)=S
product: CCCCCN.O=C=S
reaction energy: -7.5 kcal/mol